Calculated reactions (gas phase, no zero-point energy)

# CCC(C)(C)S/C(Cl)=N/O

| product | barrier (eV) |
|---|---|
| CC=C(C)C.ONC(=S)Cl | 1.89 ± 0.03 |
| C=C(C)CC.ONC(=S)Cl | 1.90 ± 0.03 |
| CC=C(C)C.O/N=C(/S)Cl | 2.40 ± 0.03 |
| CCC(C)(C)S/C(Cl)=[NH+]/[O-] | 2.50 ± 0.03 |

---

# CCC/C(=C/C(C)O)COF

| product | barrier (eV) |
|---|---|
| CCC/C(C=O)=C/C(C)O.F | 1.79 ± 0.04 |

---

# CC/C(C)=C1\NOC1N

| product | barrier (eV) |
|---|---|
| CC/C(C)=C(/C=[NH2+])N[O-] | 1.42 ± 0.09 |
| CCC(C)=C=N.NC=O | 1.57 ± 0.09 |
| C=C(CC)C1=CON1.N | 3.01 ± 0.03 |
| C.C=C(C)C1=NOC1N | 3.15 ± 0.03 |